Calculated reactions, lowest barriers found (gas phase, electronic energies; relative to separate molecules)

Reactant: C=C/C=C/OC.C=C=O
Product: C=C1CC=CC(OC)O1
Reaction energy: -26.2 ± 0.4 kcal/mol
Barrier: 18.0 ± 0.4 kcal/mol

Reactant: C=C/C=C/OC.C=C=O
Product: C=C[C@H]1CC(=O)[C@@H]1OC
Reaction energy: -16.7 ± 0.4 kcal/mol
Barrier: 24.3 ± 0.5 kcal/mol

Reactant: C=C/C=C/OC.C=C=O
Product: COC1C=CCC(=O)C1
Reaction energy: -41.3 ± 0.4 kcal/mol
Barrier: 26.2 ± 0.4 kcal/mol

Reactant: C=C/C=C/OC.C=C=O
Product: COC1C=CCCC1=O
Reaction energy: -39.4 ± 0.4 kcal/mol
Barrier: 35.4 ± 0.4 kcal/mol

Reactant: C=C/C=C/OC.C=C=O
Product: C/C=C\C(C=C=O)OC
Reaction energy: -15.7 ± 0.4 kcal/mol
Barrier: 43.4 ± 0.4 kcal/mol

Reactant: C=C/C=C/OC.C=C=O
Product: C#COC(CC=C)OC
Reaction energy: 17.2 ± 0.4 kcal/mol
Barrier: 45.5 ± 0.4 kcal/mol

Reactant: C=C/C=C/OC.C=C=O
Product: C#COC(C)/C=C/OC
Reaction energy: 18.0 ± 0.4 kcal/mol
Barrier: 47.0 ± 0.4 kcal/mol

---

Reactant: C=C/C=C/OC.CP(C)C=C=O
Product: CO[C@H]1C=CCC(=O)[C@@H]1P(C)C
Reaction energy: -35.2 ± 0.8 kcal/mol
Barrier: 25.5 ± 0.8 kcal/mol

Reactant: C=C/C=C/OC.CP(C)C=C=O
Product: CO/C=C/CCOC#CP(C)C
Reaction energy: 20.3 ± 0.8 kcal/mol
Barrier: 53.9 ± 0.8 kcal/mol

Reactant: C=C/C=C/OC.CP(C)C=C=O
Product: C/C=C\C(CP(C)C=C=O)OC
Reaction energy: -16.5 ± 0.8 kcal/mol
Barrier: 56.0 ± 0.8 kcal/mol

---

Reactant: C=C/C=C/OC.N#CCC=C=O
Product: COC1C=CCC(CC=C=O)=N1
Reaction energy: -23.8 ± 0.8 kcal/mol
Barrier: 25.4 ± 0.8 kcal/mol

Reactant: C=C/C=C/OC.N#CCC=C=O
Product: COC=C=CCC(=N)CC=C=O
Reaction energy: 8.2 ± 0.8 kcal/mol
Barrier: 47.8 ± 0.9 kcal/mol